Loss of water, calculated reaction energy (electronic energies, gas phase; products apart; closed-shell steps only; from a machine-learned potential)

(reaction energy; eV)
CC/C(=C/S)C(N)(O)O → CC/C(C=S)=C(\N)O.O: -0.27 ± 0.03
CC/C(=C/S)C(N)(O)O → CC/C(=C/S)C(N)=O.O: -0.39 ± 0.03
CCC(C(C)=O)C(O)(O)CC → CCC(=O)C(CC)C(C)=O.O: +0.36 ± 0.02
CC(C)(CCl)C(O)O → CC(C)(C=O)CCl.O: +0.52 ± 0.02
CC(O)NNS → C/C=N\NS.O: +0.43 ± 0.02
C[C@@](N)(F)[C@@H](N)O → CC(N)(F)C=N.O: +0.78 ± 0.02
O=C1SN=C(O)NS1 → O.O=C1SN=C=NS1: +1.98 ± 0.03
CCC(O)([SiH3])SCO → CCC(=[SiH2])SCO.O: +1.20 ± 0.02
C=C(CC)C(O)CC → C=C(/C=C/C)CC.O: +0.38 ± 0.01
CN1CCC(O)(P)C1 → CN1CC=C(P)C1.O: +0.56 ± 0.02
COC1CONCP1O → COC1CONC=P1.O: +1.34 ± 0.03
C[C@@]1(F)C=NC[C@H]1O → CC1(F)C=CN=C1.O: +0.68 ± 0.02
N[C@@H](O)[C@@H](N)CO → C=C(N)C(N)O.O: +0.34 ± 0.02
C/C(O)=C\[C@@H]1N[C@H]1C → CC#C[C@@H]1N[C@H]1C.O: +1.16 ± 0.02
CC(O)=C=C1[C@@H](P)CC[Si@@H]1C → CC#CC1=[Si](C)CCC1P.O: +1.42 ± 0.03